Calculated barriers (gas phase, electronic energies; closed-shell steps only; from a machine-learned potential)

O=[C:1]1[C@@H]2C[C@@H]2[C@H:3]([F:4])[O:2]1 → O=[C:1]([C@@H]1C[C@@H]1[CH:3]=[O:2])[F:4] (rearrangement): broken C1–O2, C3–F4; formed C1–F4; activation energy 58.5 ± 0.6 kcal/mol

O=C1O[C@@H](F)[C@H:1]2[CH2:2][C@@H:3]12 → O=C1OC(F)[CH2:1][C:3]1=[CH2:2] (rearrangement): broken C1–C2, C3–H4; formed C1–H4; activation energy 71.4 ± 2.1 kcal/mol

F[C@@H]1OC(=[O:1])[C@@H:2]2C[C@H]12 → F[C@@H]1OC([OH:1])=[C:2]2C[C@H]12 ([1,3] hydrogen shift): broken C2–H3; formed O1–H3; activation energy 83.1 ± 0.6 kcal/mol

O=C1O[C@@H:1]([F:2])[C@@H:3]2[C@H]1[CH2:4]2 → O=C1O[CH:1]=[CH:3]C1[CH2:4][F:2] (rearrangement): broken C1–F2, C3–C4; formed F2–C4; activation energy 84.5 ± 0.6 kcal/mol

F[C@H:2]1OC(=[O:1])[C@H:4]2C[C@@H:3]12 → F[C:2]1=[CH:3]C[CH:4]=C([OH:1])O1 (rearrangement): broken C2–H5, C3–C4; formed O1–H5; activation energy 107.6 ± 0.6 kcal/mol